Loss of acetic acid, calculated (electronic energies, gas phase; products apart; closed-shell steps only; ±0.6 kcal/mol)

reaction energy in kcal/mol
CC(=O)OC(=N)CCN>>CC(=O)O.N=C=CCN  27.8
CC(=N)OC(C)=O>>C=C=N.CC(=O)O  28.2
CC(C)(C)CC(=N)CC(=O)O>>CC(=O)O.CC(C)(C)CC#N  2.7
CC(=N)OC(C)=O>>CC#N.CC(=O)O  0.3
CC(=O)ON1CCC1C>>CC(=O)O.CC1=NCC1  -22.6
CC(=O)OC(=N)CC#N>>CC(=O)O.N#CCC#N  6.3
CC(=O)OC(O)CON>>CC(=O)O.NOCC=O  14.6
N=C(CCCO)CC(=O)O>>CC(=O)O.N#CCCCO  2.2
CC(=O)OC(=N)CCN>>CC(=O)O.N#CCCN  0.1
CC(=O)OC(O)CON>>CC(=O)O.NO/C=C/O  24.2